Computed reactions, easiest found (gas phase, no zero-point energy; reactants and products apart; closed-shell steps only; from a machine-learned potential)

**CON(C)CC(N)=O**
→ CON(C)CC(=N)O: activation energy 197 ± 2 kJ/mol, ΔE = 50 ± 2 kJ/mol  ([1,3] hydrogen shift)
→ C/N=C/C(N)=O.CO: activation energy 231 ± 2 kJ/mol, ΔE = -80 ± 2 kJ/mol  (loss of methanol)
→ C=NCC(N)=O.CO: activation energy 235 ± 2 kJ/mol, ΔE = -67 ± 2 kJ/mol  (loss of methanol)
→ C=NC.COC(N)=O: activation energy 272 ± 2 kJ/mol, ΔE = -95 ± 2 kJ/mol

---

**OC#Cc1ccon1.[O-]c1n[s+]oc1F**
→ O=C=C(c1ccon1)C1(F)OSN=C1O: activation energy -55 ± 5 kJ/mol, ΔE = -305 ± 4 kJ/mol  (addition)

---

**C[C@H]1CS[C@@H]1C**
→ C=CC(C)CS: activation energy 239 ± 9 kJ/mol, ΔE = 21 ± 2 kJ/mol
→ C/C=C/C.C=S: activation energy 241 ± 9 kJ/mol, ΔE = 129 ± 2 kJ/mol  (retro-[2+2] cycloaddition)
→ C=CC.CC=S: activation energy 254 ± 9 kJ/mol, ΔE = 113 ± 2 kJ/mol  (retro-[2+2] cycloaddition)
→ CC(C)C1CS1: activation energy 323 ± 2 kJ/mol, ΔE = -2 ± 2 kJ/mol

---

**OC1=COCN1N=S**
→ [O-]C1=COC/[N+]1=N/S: activation energy 48 ± 2 kJ/mol, ΔE = 46 ± 9 kJ/mol  ([1,5] hydrogen shift)

---

**FCC1CCO1.S=C=C=CCl**
→ F/C=C/CCOC(S)=C=CCl: activation energy 165 ± 3 kJ/mol, ΔE = -90 ± 3 kJ/mol
→ F[C@H](C(S)=C=CCl)[C@H]1CCO1: activation energy 244 ± 9 kJ/mol, ΔE = -91 ± 3 kJ/mol  (addition)
→ FCC1OCCC(=S)/C1=C/Cl: activation energy 258 ± 3 kJ/mol, ΔE = -249 ± 3 kJ/mol
→ FC[C@H]1OC[C@@H]1[C@H](Cl)C#CS: activation energy 312 ± 3 kJ/mol, ΔE = -88 ± 3 kJ/mol  (addition)

---

**CC(N)C(Cl)=C=C=S**
→ CC(N)=C=C=C=S.Cl: activation energy 215 ± 3 kJ/mol, ΔE = 87 ± 2 kJ/mol  (loss of hydrogen chloride)
→ C/C(N)=C(/Cl)C#CS: activation energy 223 ± 2 kJ/mol, ΔE = -21 ± 2 kJ/mol  ([1,5] hydrogen shift)
→ CC1NC(S)=C=C1Cl: activation energy 240 ± 2 kJ/mol, ΔE = 53 ± 2 kJ/mol
→ CC=N.S=CC#CCl: activation energy 254 ± 2 kJ/mol, ΔE = 141 ± 2 kJ/mol
→ C=CN.S=CC#CCl: activation energy 276 ± 2 kJ/mol, ΔE = 153 ± 2 kJ/mol
→ C=CC(Cl)=C=C=S.N: activation energy 292 ± 3 kJ/mol, ΔE = 62 ± 2 kJ/mol  (loss of ammonia)
→ CC1NC(=S)C=C1Cl: activation energy 318 ± 2 kJ/mol, ΔE = -188 ± 2 kJ/mol

---

**C=N[C@](C)(NO)[C@@H](O)Cl**
→ CC(C=O)(NO)NCCl: activation energy 114 ± 3 kJ/mol, ΔE = -23 ± 3 kJ/mol
→ C=NC(C)(C=O)NO.Cl: activation energy 176 ± 3 kJ/mol, ΔE = 68 ± 3 kJ/mol  (loss of hydrogen chloride)
→ C/N=C(/C)NO.O=CCl: activation energy 223 ± 3 kJ/mol, ΔE = 47 ± 3 kJ/mol
→ C/N=C(\C)C(O)Cl.N=O: activation energy 247 ± 3 kJ/mol, ΔE = 116 ± 9 kJ/mol
→ C[C@@]1([C@@H](O)Cl)NCON1: activation energy 264 ± 3 kJ/mol, ΔE = -40 ± 3 kJ/mol
→ C=C(NO)C(O)Cl.C=N: activation energy 320 ± 3 kJ/mol, ΔE = 106 ± 3 kJ/mol

---

**CC(OC(=O)F)N(C)N**
→ CC1OC(=O)NN1C.F: activation energy 151 ± 3 kJ/mol, ΔE = 1 ± 3 kJ/mol  (loss of hydrogen fluoride)
→ C[C@H]1O[C@@](O)(F)NN1C: activation energy 182 ± 3 kJ/mol, ΔE = 13 ± 3 kJ/mol
→ CC(=O)F.CN(N)C=O: activation energy 339 ± 3 kJ/mol, ΔE = 14 ± 3 kJ/mol